Lowest calculated barriers found (electronic energies, gas phase; products apart; closed-shell steps only)

Reactant: C/N=N/C(O)CON
Product: CN/N=C(/O)CON
Reaction energy: -18 ± 2 kJ/mol
Barrier: 276 ± 2 kJ/mol

Reactant: C/N=N/C(O)CON
Product: C=NNC(O)CON
Reaction energy: 5 ± 2 kJ/mol
Barrier: 280 ± 2 kJ/mol

* * *

Reactant: COC(=O)[C@]1(OC)C[C@H]1C
Product: C=CC(C)(OC)C(=O)OC
Reaction energy: -8 ± 2 kJ/mol
Barrier: 329 ± 2 kJ/mol

Reactant: COC(=O)[C@]1(OC)C[C@H]1C
Product: C=O.CO/C(O)=C1/CC1C
Reaction energy: 199 ± 2 kJ/mol
Barrier: 347 ± 2 kJ/mol

* * *

Reactant: C=C(CF)C(=C)/C(C)=C\S
Product: CC1=CSC/C1=C(/C)CF
Reaction energy: -77 ± 3 kJ/mol
Barrier: 156 ± 9 kJ/mol